Isomers by computed energy, eV (gas phase, no zero-point energy; best shapes found; machine-learned potential, ±0.03 eV)

COC1(F)NCCS1 < CO/C(F)=N/CCS < C=CNC(F)(S)OC
0.00, 0.29, 0.73

C=C[C@@H]1OC(C=C=O)=C[C@H]1C < C=C[C@@H]1OC(=O)C=C=C[C@H]1C < C=C[C@H](O)[C@H](C)C#CC=C=O < C=C[C@@H]1OC(O)=CC#C[C@H]1C
0.00, 0.70, 1.14, 1.88

C[C@H]1C(C)(C)NO[C@]1(C)O < CC(=O)C(C)C(C)(C)NO < CC(=O)C(C)C(C)(C)[NH2+][O-]
0.00, 0.22, 0.99

C/C(=C/N)c1ccc(CO)o1 < C/C(C=N)=C1/CC=C(CO)O1 < C/C(=C/N)C12C=C[C-](CO1)[OH+]2
0.00, 0.66, 4.14